Isomers, calculated energies in kcal/mol (electronic energies, gas phase; best shapes found; ±0.5 kcal/mol)

C=CC(C)/C=C/CC  0
C=C[C@@]1(C)C[C@H]1CC  4
C=C[C@@]1(C)C[C@@H]1CC  5
C/C=C\[C@@H]1[C@H](C)[C@@H]1C  6
CC[C@@H]1C[C@H]2[C@@H](C)[C@@H]12  11